[4+2] cycloaddition, calculated (gas phase, electronic energies; relative to separate molecules; ±4 kJ/mol)

reaction energy in kJ/mol
C1=C2NOC2=CC1.CC(Cl)N=S>>C[C@H](Cl)N1S[C@H]2C[C@@H]1C1=C2NO1  -138
C1=C2NOC2=CC1.CC(Cl)N=S>>C[C@H](Cl)N1S[C@@H]2C[C@H]1C1=C2ON1  -143
NN/C=C(\N)O.S=C/C(Br)=C/Cl>>NN[C@H]1[C@H](Cl)C(Br)=CS[C@]1(N)O  -185
C=C=C/C=C/N.O/N=c1\ccnns1>>C=C1C=CC(N)N2C=C/C(=N\O)SN12  -192
C=C1COC1=C.S=C1OC2CP12>>C1OC2=C1CS[C@]1(C2)O[C@@H]2CP21  -102
C1=CC2=C(CC2)O1.F/C(S)=C(\S)Br>>F[C@]1(S)[C@H]2C=C3CC[C@@]3(O2)[C@@]1(S)Br  -108
C#C/C=C(/C)F.C=C(Cl)C(C)=S>>C=C(Cl)[C@]1(C)C=C=C[C@@](C)(F)S1  -61
CCC#CCC.ClC1C=CC=C1>>CCC1=C(CC)[C@H]2C=C[C@@H]1[C@@H]2Cl  -154
ClC#CC1=CS1.O=CC(=O)CO>>O=C(CO)[C@H]1O[C@@H]2SC2=C=C1Cl  -110
C=C(C#N)C#N.CC1B(N)C1=O>>C[C@H]1B(N)[C@]12N=C=C(C#N)CO2  54
ClC#CC1=CS1.O=CC(=O)CO>>O=C[C@]1(CO)O[C@@H]2SC2=C=C1Cl  -104
C=C(OC)C1=NNO1.C=C=C=CSS>>C=C(OC)[C@]12ONN1CC#C[C@H]2SS  72